Loss of hydrogen bromide: 6 computed examples (gas phase, no zero-point energy; products apart; closed-shell steps only)

barrier, reaction energy in kcal/mol
N=C(Br)[SiH2]C1=CCS1 → Br.N#C[SiH2]C1=CCS1: 28.4 ± 0.6, -2.5 ± 0.6
CC#CC(Br)(CCC)C(C)=O → Br.CC#C/C(=C\CC)C(C)=O: 47.0 ± 2.1, 12.8 ± 0.8
CC(C)[C@H](S)[C@@H](C)Br → Br.C=CC(S)C(C)C: 49.4 ± 0.6, 21.8 ± 0.6
C=CC(Br)OC=N → Br.C=C=COC=N: 54.0 ± 0.5, 34.6 ± 0.5
CC[C@]1(F)SC[C@]1(C)Br → Br.CCC1(F)SC=C1C: 63.6 ± 0.6, 25.5 ± 0.6
COC[C@H]1[C@H](Br)[C@]1(C)N → Br.COCC1=CC1(C)N: 73.9 ± 0.6, 40.9 ± 0.6